Isomers, calculated energies in eV (gas phase, electronic energies; best shapes found; from a machine-learned potential, ±0.02 eV)

CCC1(C)CP(C)S1 < C=C(CC)SP(C)C < CCC(=S)CP(C)C
0.00, 0.26, 0.47

---

O=C1CCOC=C1F < C=CC(=O)/C(F)=C\O < OC1=CCOC=C1F < O=C1C[C@@H]2OC[C@]12F
0.00, 0.26, 0.65, 1.28